Computed reactions, easiest found (gas phase, electronic energies; reactants and products apart; from a machine-learned potential)

{
 "reactant": "Br.CC(=O)OCF",
 "reactions_kcal_mol": [
  {
   "product": "CC(O)(Br)OCF",
   "barrier": 19.9,
   "reaction_energy": 4.2,
   "error": 0.6,
   "type": "addition"
  },
  {
   "product": "CC(=O)OCBr.F",
   "barrier": 39.0,
   "reaction_energy": -3.0,
   "error": 0.6
  },
  {
   "product": "CC(=O)O.FCBr",
   "barrier": 39.2,
   "reaction_energy": 0.2,
   "error": 0.5
  }
 ]
}


{
 "reactant": "C#N.CC(=O)OCC(=O)OC(C)=O",
 "reactions_kcal_mol": [
  {
   "product": "CC(=O)O/C=C(/OC=N)OC(C)=O",
   "barrier": 48.0,
   "reaction_energy": 14.5,
   "error": 0.9,
   "type": "addition"
  }
 ]
}


{
 "reactant": "CC(=O)NCC(=O)OC(C)=O.O=CO",
 "reactions_kcal_mol": [
  {
   "product": "CC(=O)OC(=O)CNC(C)(O)OC=O",
   "barrier": 9.7,
   "reaction_energy": 4.1,
   "error": 1.0,
   "type": "addition"
  },
  {
   "product": "C=C(NCC(=O)OC(C)=O)OC(O)O",
   "barrier": 44.1,
   "reaction_energy": 26.1,
   "error": 1.0,
   "type": "addition"
  },
  {
   "product": "CC(=O)OC(=O)CN[C]O.COC=O",
   "barrier": 109.3,
   "reaction_energy": 56.0,
   "error": 1.1
  }
 ]
}